Lowest calculated barriers found (gas phase, electronic energies; relative to separate molecules; products apart, ions in contact; closed-shell steps only; machine-learned potential)

reactant: C/C(F)=C1/CC(Cl)OC(=O)O1
product: C/C(F)=C1/C=COC(=O)O1.Cl
reaction energy: 14 ± 1 kcal/mol
barrier: 54 ± 1 kcal/mol

reactant: C/C(F)=C1/CC(Cl)OC(=O)O1
product: C=C(F)[C@@]12C[C@@H](Cl)O[C@]1(O)O2
reaction energy: 31 ± 1 kcal/mol
barrier: 61 ± 1 kcal/mol

reactant: C/C(F)=C1/CC(Cl)OC(=O)O1
product: C[C@@]1(F)C(=O)C[C@H](Cl)OC1=O
reaction energy: -4 ± 1 kcal/mol
barrier: 62 ± 1 kcal/mol

reactant: C/C(F)=C1/CC(Cl)OC(=O)O1
product: C/C(F)=C(/C=C/Cl)OC(=O)O
reaction energy: 3 ± 1 kcal/mol
barrier: 74 ± 1 kcal/mol

reactant: C/C(F)=C1/CC(Cl)OC(=O)O1
product: C=C(F)C(=O)CC(Cl)OC=O
reaction energy: 10 ± 1 kcal/mol
barrier: 79 ± 1 kcal/mol

reactant: C/C(F)=C1/CC(Cl)OC(=O)O1
product: C/C(F)=C(/CC(=O)Cl)OC=O
reaction energy: 2 ± 1 kcal/mol
barrier: 80 ± 1 kcal/mol

reactant: O=C1C=C(O)C(CO)C1
product: OC1=C[C@@]2(O)C[C@@H]1CO2
reaction energy: 22 ± 1 kcal/mol
barrier: 61 ± 1 kcal/mol

reactant: O=C1C=C(O)C(CO)C1
product: O=C1CC(=O)C(CO)C1
reaction energy: 1 ± 1 kcal/mol
barrier: 71 ± 1 kcal/mol

reactant: O=C1C=C(O)C(CO)C1
product: OCC1CC(O)=C=C1O
reaction energy: 51 ± 1 kcal/mol
barrier: 77 ± 1 kcal/mol

reactant: O=C1C=C(O)C(CO)C1
product: OCC1C=C(O)C=C1O
reaction energy: 18 ± 1 kcal/mol
barrier: 81 ± 1 kcal/mol

reactant: O=C1C=C(O)C(CO)C1
product: O=C1C[C@@]2(CO)[C@H](O)[C@@H]12
reaction energy: 43 ± 1 kcal/mol
barrier: 86 ± 2 kcal/mol

reactant: O=C1C=C(O)C(CO)C1
product: O=C=CC(=O)CCCO
reaction energy: 17 ± 1 kcal/mol
barrier: 88 ± 1 kcal/mol

reactant: O=C1C=C(O)C(CO)C1
product: C=O.O=C1C=C(O)CC1
reaction energy: 22 ± 1 kcal/mol
barrier: 96 ± 1 kcal/mol

reactant: O=C1C=C(O)C(CO)C1
product: OCC1=C(O)C=C(O)C1
reaction energy: 20 ± 1 kcal/mol
barrier: 102 ± 1 kcal/mol

reactant: CC(N)PO.OC1C=CC1
product: C[C@@H](N)P(O)[C@H]1C[C@H](O)C1
reaction energy: -34 ± 1 kcal/mol
barrier: 32 ± 1 kcal/mol

reactant: CC(N)PO.OC1C=CC1
product: C[C@@H](N[C@H]1C[C@@H](O)C1)PO
reaction energy: -23 ± 1 kcal/mol
barrier: 51 ± 1 kcal/mol

reactant: CCN(C)COC[SiH](C)C
product: CCN(C)CCO[SiH](C)C
reaction energy: -32 ± 1 kcal/mol
barrier: 65 ± 1 kcal/mol

reactant: CCN(C)COC[SiH](C)C
product: C=C.CNCOC[SiH](C)C
reaction energy: 24 ± 1 kcal/mol
barrier: 71 ± 1 kcal/mol

reactant: CCN(C)COC[SiH](C)C
product: CCN(C)CO[SiH](C)CC
reaction energy: -34 ± 1 kcal/mol
barrier: 73 ± 1 kcal/mol

reactant: CCN(C)COC[SiH](C)C
product: C=[N+](C)CC.C[SiH](C)C[O-]
reaction energy: 75 ± 2 kcal/mol
barrier: 74 ± 3 kcal/mol

reactant: CCN(C)COC[SiH](C)C
product: C.C=[SiH]COCN(C)CC
reaction energy: 53 ± 1 kcal/mol
barrier: 98 ± 1 kcal/mol

reactant: CC1(OC(=O)Cl)CO1
product: CC(=O)COC(=O)Cl
reaction energy: -21 ± 1 kcal/mol
barrier: 42 ± 1 kcal/mol

reactant: CC1(OC(=O)Cl)CO1
product: C=C1CO1.O=C(O)Cl
reaction energy: 28 ± 1 kcal/mol
barrier: 45 ± 1 kcal/mol

reactant: CC1(OC(=O)Cl)CO1
product: CC(C=O)OC(=O)Cl
reaction energy: -17 ± 1 kcal/mol
barrier: 62 ± 2 kcal/mol

reactant: CC1(OC(=O)Cl)CO1
product: C=C(CO)OC(=O)Cl
reaction energy: -4 ± 1 kcal/mol
barrier: 67 ± 1 kcal/mol

reactant: O=C1C(=S)CC1=S
product: O=C=C([S-])CC#[S+]
reaction energy: 30 ± 2 kcal/mol
barrier: 32 ± 2 kcal/mol

reactant: O=C1C(=S)CC1=S
product: O=C1[C@@]23C[C@@]12SS3
reaction energy: 34 ± 1 kcal/mol
barrier: 60 ± 2 kcal/mol

reactant: C=C=CN/C=C/C
product: C=C/C=N/C=C/C
reaction energy: -22 ± 1 kcal/mol
barrier: 49 ± 1 kcal/mol

reactant: C=C=CN/C=C/C
product: C=C=C/N=C/CC
reaction energy: -4 ± 1 kcal/mol
barrier: 64 ± 1 kcal/mol

reactant: C=C=CN/C=C/C
product: C/C=C1\CC=CN1
reaction energy: -33 ± 1 kcal/mol
barrier: 104 ± 1 kcal/mol

reactant: C/N=C(/O)C#C[SiH3]
product: CNC(=O)C#C[SiH3]
reaction energy: -12 ± 1 kcal/mol
barrier: 34 ± 1 kcal/mol

reactant: C/N=C(/O)C#C[SiH3]
product: C#C[SiH3].CN=C=O
reaction energy: 5 ± 1 kcal/mol
barrier: 70 ± 1 kcal/mol

reactant: C/N=C(/O)C#C[SiH3]
product: OC1=C=C([SiH3])CN1
reaction energy: 17 ± 1 kcal/mol
barrier: 98 ± 1 kcal/mol